Isomers, calculated energies in kcal/mol (electronic energies, gas phase; best shapes found; ±0.6 kcal/mol)

| isomer | energy |
|---|---|
| CC1=C(C)NCSC1 | 0 |
| CS/C=C(/C)C(C)=N | 7 |
| CSC1NC(C)=C1C | 24 |
| CSCC1(C)N=C1C | 28 |